Isomers by computed energy, kJ/mol (gas phase, no zero-point energy; best shapes found)

C/C(=C\c1ccncc1)CN < C=C(/C=C1/C=CN=CC1)CN < C=C(CN)[C@@H]1[C@H]2C=CN=C[C@H]21 < C=C(CN)[C@H]1C2=CC=NC[C@H]21
0, 123 ± 3, 158 ± 3, 269 ± 3

CN(C=N)CSN < CN1CSNC1N < CNCSNC=N
0, 1 ± 2, 21 ± 2

C/C(=C/O)OC(F)(F)F < C[C@]1([C@H](O)F)OC1(F)F < CC([C]O)OC(F)(F)F
0, 52 ± 3, 180 ± 3

C=C(C)C=O < CC(C)=C=O < CC1=COC1 < C=C1CC1O < C=C=COC < CC1=CC1O < C[C@]12C[C@H]1O2
0, 18 ± 1, 123 ± 1, 151 ± 1, 160 ± 1, 170 ± 1, 236 ± 1

C/C(=C\S(C)(=O)=O)B(O)O < CC1(CS(C)(=O)=O)OB1O < C=C(C=S(C)(=O)O)B(O)O < C=S(=O)(O)/C=C(\C)B(O)O < CC(=C=S(C)(=O)O)B(O)O
0, 108 ± 3, 164 ± 3, 197 ± 3, 217 ± 3

CCC(CC)OC(=O)F < CC[C@H]1CC[C@@](O)(F)O1 < CCC(O)CCC(=O)F
0, 11 ± 3, 15 ± 3

C[Si](C)(C)/C=C\C=C/C#N < CC1C=C=N[Si](C)(C)C=C1 < C[Si](C)(C)[C@H]1C=C[C@@H]1C#N < C[Si](C)(C)C1C=CC=C=N1
0, 27 ± 3, 52 ± 3, 198 ± 3

CNC(CCF)CN=N < CN1NNCC1CCF < CNNNC/C=C\CF
0, 12 ± 3, 95 ± 3

C=C(C)c1cccs1 < CC1=C2SC=CC2C1 < C=C1CC12C=CCS2 < CC1=CC12C=CCS2 < CC12CC3C=C[C-]1[S+]32
0, 158 ± 2, 185 ± 2, 210 ± 2, 326 ± 2

C=C(C)C(=O)O < CC1(C)OC1=O < CC1=C(O)OC1 < C=C1CC1(O)O
0, 98 ± 1, 181 ± 1, 221 ± 1